Easiest reactions found, calculated (electronic energies, gas phase; reactants and products apart; closed-shell steps only; machine-learned potential)

C/C=C(/Cl)SC.Cc1cc(=S)n(Br)s1

| product | barrier (kcal/mol) | reaction energy (kcal/mol) |
|---|---|---|
| C=C1SN(Br)C(=S)[C@@H]1[C@H](C)[C@H](Cl)SC | 35.5 ± 1.0 | -10.9 ± 1.0 |
| C=C1SN(Br)C(=S)[C@@H]1[C@@H](C)[C@@H](Cl)SC | 38.1 ± 1.0 | -8.1 ± 1.0 |


CCC1=[O+][BH2-]C1(F)Cl

| product | barrier (kcal/mol) | reaction energy (kcal/mol) |
|---|---|---|
| BO/C(CC)=C(/F)Cl | 13.2 ± 0.6 | -17.3 ± 0.6 |
| CC[C@@]1(Cl)[O+]2[BH2-][C@@]21F | 32.1 ± 0.6 | 20.4 ± 0.6 |
| BC(F)(Cl)/C(O)=C/C | 77.6 ± 0.6 | 9.4 ± 0.6 |


CCCC(=C=C=O)OC

| product | barrier (kcal/mol) | reaction energy (kcal/mol) |
|---|---|---|
| CCCC(=O)C(C)=C=O | 52.8 ± 0.4 | -29.4 ± 0.4 |
| C=O.CCCC#CC=O | 58.7 ± 0.4 | 27.1 ± 0.4 |
| C=CC.COC#CC=O | 76.9 ± 0.4 | 48.5 ± 0.4 |
| CCC=C=C=C=O.CO | 79.2 ± 0.4 | 36.4 ± 0.4 |
| C=O.CCCC=C=C=O | 84.2 ± 0.5 | 27.6 ± 0.4 |
| COC1(C=C=O)CCC1 | 88.2 ± 0.4 | 4.5 ± 0.4 |


C=C1CC(=O)OCC1=O

| product | barrier (kcal/mol) | reaction energy (kcal/mol) |
|---|---|---|
| C=C1C=C(O)OCC1=O | 66.7 ± 0.4 | 12.7 ± 0.4 |
| C=C1CC(=O)OC=C1O | 69.8 ± 0.4 | 7.6 ± 0.4 |
| C=C(C=C=O)C(=O)CO | 71.7 ± 0.4 | 26.4 ± 0.4 |
| C=C(CC=O)C(=O)C=O | 75.9 ± 0.4 | 22.4 ± 0.4 |
| O=C1CO[C@@]23C[C@@]12CO3 | 87.1 ± 0.4 | 65.9 ± 0.4 |
| C#CC(=O)COC(=C)O | 95.4 ± 0.5 | 56.5 ± 0.4 |
| O=C1COC(=O)[C@@H]2C[C@H]12 | 105.3 ± 0.4 | 6.2 ± 0.4 |